Loss of nitrogen, calculated barrier and reaction energy (electronic energies, gas phase; reactants and products apart; closed-shell steps only; ±0.6 kcal/mol)

barrier, reaction energy in kcal/mol
CO/N=N\CN(C)C → COCN(C)C.N#N: 17.8, -66.8
C=CSC#CC=C1N=N1 → C#CC#CSC=C.N#N: 24.4, -59.5
COCCC(C)=C1N=N1 → CC1=[C-][O+](C)CC1.N#N: 27.4, -15.3
Cc1ccc(C[N]([N+]#N)[Al-]([Cl])([Cl])[Cl])cc1 → Cc1ccc(/C=[NH+]/[Al-]([Cl])([Cl])[Cl])cc1.N#N: 31.4, -65.4
C=C(C)S(C)(=O)=O.CN=[N+]=[N-] → C=C(C)S(C)=O.CN=O.N#N: 78.8, 1.2